Calculated start, saddle point and product (gas phase, no zero-point energy; ±0.5 kcal/mol)

C[C@@H]1CS[C@@H](N)C1 → CC(CS)CC=N

18
reactant, positions in Å
C 0.49 1.19 1.78
C -0.11 0.29 0.71
C -0.01 -1.19 1.06
S -0.25 -2.11 -0.49
C 0.00 -0.63 -1.57
N -1.19 -0.14 -2.24
C 0.59 0.42 -0.64
H -0.01 1.04 2.74
H 1.55 0.97 1.92
H 0.39 2.24 1.51
H -1.17 0.54 0.58
H 0.98 -1.41 1.46
H -0.76 -1.50 1.79
H 0.71 -0.93 -2.34
H -1.55 -0.84 -2.87
H -1.92 0.02 -1.56
H 1.66 0.22 -0.50
H 0.48 1.41 -1.08

18
transition state, 48.2 kcal/mol above the reactant
C 0.39 1.23 1.68
C -0.14 0.26 0.64
C -0.16 -1.17 1.16
S -0.64 -2.39 -0.09
C 0.13 -0.18 -1.89
N -1.14 -0.38 -2.09
C 0.70 0.35 -0.63
H -0.17 1.14 2.61
H 1.44 1.01 1.91
H 0.33 2.27 1.35
H -1.17 0.55 0.40
H 0.84 -1.42 1.52
H -0.83 -1.22 2.02
H 0.78 -0.20 -2.76
H -1.43 -0.71 -3.00
H -1.61 -0.84 -1.26
H 1.67 -0.12 -0.48
H 0.92 1.41 -0.86

18
product, 16.8 kcal/mol relative to the reactant
C 0.27 1.33 1.52
C -0.13 0.24 0.54
C -0.12 -1.11 1.26
S -0.48 -2.55 0.22
C 0.09 0.05 -2.01
N -1.18 0.01 -2.13
C 0.78 0.25 -0.69
H -0.37 1.32 2.40
H 1.30 1.19 1.86
H 0.20 2.31 1.06
H -1.15 0.43 0.20
H 0.88 -1.31 1.66
H -0.82 -1.08 2.09
H 0.76 -0.02 -2.87
H -1.43 -0.10 -3.11
H -1.56 -2.04 -0.38
H 1.56 -0.51 -0.61
H 1.31 1.20 -0.76

Changing bonds at start, saddle and product (Å; atoms numbered as listed): S4–C5 1.85, 2.96, 3.48; N6–H16 1.01, 1.06, 2.73; S4–H16 2.91, 2.17, 1.34


CCC#CC(O)OC → CCC#CC=O.CO (loss of methanol)

18
reactant, positions in Å
C -0.87 -2.47 -2.21
C -1.44 -2.13 -0.83
C -0.67 -1.08 -0.16
C -0.03 -0.20 0.36
C 0.80 0.83 0.98
O 2.06 0.95 0.36
O 0.08 2.03 0.96
C 0.70 3.03 1.75
H -1.45 -3.26 -2.68
H 0.16 -2.80 -2.13
H -0.89 -1.59 -2.86
H -1.45 -3.02 -0.20
H -2.47 -1.80 -0.93
H 1.04 0.56 2.02
H 1.90 1.02 -0.59
H 0.06 3.91 1.68
H 0.76 2.72 2.79
H 1.70 3.27 1.39

18
transition state, 46.4 kcal/mol above the reactant
C -1.03 -2.75 -1.93
C -1.39 -2.22 -0.55
C -0.48 -1.15 -0.12
C 0.28 -0.27 0.18
C 1.25 0.75 0.56
O 2.19 1.10 -0.29
O 0.47 2.23 0.43
C 0.57 3.06 1.58
H -1.72 -3.54 -2.22
H -0.02 -3.15 -1.94
H -1.08 -1.96 -2.67
H -1.35 -3.02 0.19
H -2.41 -1.83 -0.54
H 1.49 0.73 1.63
H 1.44 2.18 -0.22
H 0.32 4.07 1.29
H -0.14 2.70 2.33
H 1.58 3.03 1.99

18
product, 7.1 kcal/mol relative to the reactant
C -0.60 -2.79 -2.08
C -0.85 -2.45 -0.61
C 0.18 -1.55 -0.09
C 1.03 -0.78 0.30
C 2.07 0.11 0.72
O 1.90 1.30 0.90
O -0.79 2.47 0.81
C -0.49 3.73 1.37
H -1.41 -3.39 -2.47
H 0.33 -3.34 -2.19
H -0.53 -1.88 -2.67
H -0.85 -3.36 -0.01
H -1.82 -1.97 -0.49
H 3.06 -0.34 0.88
H 0.03 1.97 0.76
H 0.25 4.27 0.79
H -1.41 4.31 1.38
H -0.14 3.64 2.40

Bond lengths, start to saddle to product (Å; atoms in order): C5–O7 1.40, 1.67, 3.71; O6–H15 0.96, 1.32, 1.99; O7–H15 2.59, 1.16, 0.96


C=C1COC(N)C=C1CN → C=C(CO)/C(=C\C=N)CN

22
reactant, positions in Å
C 0.22 -2.04 1.50
C -0.04 -1.20 0.50
C -0.46 -1.71 -0.85
O -1.45 -0.89 -1.44
C -0.99 0.44 -1.67
N -0.16 0.61 -2.84
C -0.28 1.01 -0.47
C 0.13 0.26 0.56
C 0.78 0.85 1.78
N 0.81 2.31 1.73
H 0.08 -3.10 1.38
H 0.58 -1.70 2.46
H -0.90 -2.71 -0.77
H 0.41 -1.78 -1.51
H -1.90 1.00 -1.84
H 0.75 0.17 -2.72
H -0.61 0.20 -3.65
H -0.09 2.07 -0.48
H 1.81 0.49 1.85
H 0.26 0.47 2.67
H 1.36 2.67 2.51
H -0.12 2.69 1.84

22
transition state, 59.3 kcal/mol above the reactant
C 1.12 -1.93 0.58
C 0.18 -1.11 0.08
C -0.92 -1.67 -0.80
O -1.24 -0.88 -1.92
C -0.73 0.95 -1.78
N 0.23 0.71 -2.71
C -0.41 1.23 -0.38
C 0.09 0.31 0.46
C 0.55 0.69 1.84
N 0.27 2.08 2.17
H 1.14 -2.97 0.30
H 1.87 -1.59 1.28
H -1.82 -1.77 -0.19
H -0.63 -2.68 -1.13
H -1.69 1.28 -2.16
H 1.13 0.63 -2.24
H -0.31 -0.46 -2.66
H -0.52 2.26 -0.04
H 1.64 0.55 1.88
H 0.13 -0.03 2.55
H 0.81 2.36 2.98
H -0.71 2.19 2.41

22
product, 16.6 kcal/mol relative to the reactant
C 1.65 -1.47 -0.10
C 0.41 -0.97 -0.07
C -0.78 -1.85 -0.40
O -1.62 -1.32 -1.40
C -0.18 1.38 -1.90
N 0.55 0.69 -2.69
C -0.12 1.44 -0.43
C 0.13 0.42 0.39
C 0.10 0.56 1.89
N -0.37 1.86 2.33
H 1.83 -2.49 -0.39
H 2.51 -0.86 0.17
H -1.41 -1.94 0.49
H -0.42 -2.84 -0.66
H -0.96 1.99 -2.36
H 1.26 0.19 -2.16
H -1.08 -1.10 -2.17
H -0.37 2.40 0.02
H 1.12 0.41 2.26
H -0.49 -0.28 2.28
H -0.23 1.96 3.32
H -1.36 1.96 2.15

Bond lengths, start to saddle to product (Å; atoms in order): O4–C5 1.43, 1.91, 3.09; N6–H17 1.01, 1.29, 2.48; O4–H17 2.60, 1.27, 0.96